Lowest calculated barriers found (electronic energies, gas phase; relative to separate molecules; ±0.04 eV)

reaction, barrier, reaction energy (eV)
CO.Clc1ccc(C2CO2)cc1 >> COCC(O)c1ccc(Cl)cc1  2.04  -1.24
CO.Clc1ccc(C2CO2)cc1 >> CO[C@@H]1CC([C@@H]2CO2)=CC=C1Cl  2.92  +0.69
CO.Clc1ccc(C2CO2)cc1 >> CO[C@@H]1C=C(Cl)C=C[C@H]1[C@@H]1CO1  2.93  +0.84
CO.Clc1ccc(C2CO2)cc1 >> CO[C@]1(Cl)C=C[C@@H]([C@@H]2CO2)C=C1  3.00  +0.71
CO.Clc1ccc(C2CO2)cc1 >> CO[C@@H]1C=C([C@@H]2CO2)C=C[C@H]1Cl  3.05  +0.79
CO.Clc1ccc(C2CO2)cc1 >> OC[C@]1([C@@H]2CO2)C=C[C@@H](Cl)C=C1  3.20  +0.36